Computed reactions, easiest found (gas phase, electronic energies; reactants and products apart; closed-shell steps only)

Reactions of C/C=N/C(=O)F.O=C=C(F)CP

| product | barrier (kcal/mol) | reaction energy (kcal/mol) |
|---|---|---|
| CC/N=C(/F)OPCC(F)=C=O | 38.0 ± 0.8 | -11.5 ± 0.8 |


Reactions of C/C=C\OC(S)C(C)=O

| product | barrier (kcal/mol) | reaction energy (kcal/mol) |
|---|---|---|
| CC(=O)C=S.CCC=O | 32.7 ± 0.6 | 5.1 ± 0.6 |


Reactions of C#CC(C)(Cl)N(C)CS

| product | barrier (kcal/mol) | reaction energy (kcal/mol) |
|---|---|---|
| CC(=C=CCl)N(C)CS | 18.7 ± 0.6 | -4.6 ± 0.6 |
| C#CC(C)(Cl)[NH+](C)C[S-] | 35.6 ± 0.6 | 26.8 ± 0.6 |
| C=C1SCN(C)C1(C)Cl | 64.2 ± 2.1 | -38.3 ± 0.7 |
| CC1=C(Cl)CCN1CS | 64.8 ± 0.6 | -37.2 ± 0.6 |


Reactions of C=C(CN)C(P)OCCC=N

| product | barrier (kcal/mol) | reaction energy (kcal/mol) |
|---|---|---|
| C[C@@]1(CN)P[C@H]1OCCC=N | 57.6 ± 2.1 | -7.0 ± 0.8 |
| C[C@@]1([C@@H](P)OCCC=N)CN1 | 78.4 ± 0.8 | 7.3 ± 0.8 |
| C[C@@]1([C@H](P)OCCC=N)CN1 | 80.6 ± 2.1 | 8.2 ± 0.8 |
| C#CC(P)OCCC=N.[CH2-][NH3+] | 97.1 ± 0.8 | 104.7 ± 0.8 |
| C#N.C=C(CN)C(P)OCC | 103.4 ± 0.8 | 7.7 ± 0.8 |
| C=CC(P)OCCC=N.C=N | 106.2 ± 0.8 | 22.9 ± 0.8 |


Reactions of CN(N)CC(N)N

| product | barrier (kcal/mol) | reaction energy (kcal/mol) |
|---|---|---|
| CN(N)CC=N.N | 63.1 ± 0.5 | 14.3 ± 0.5 |
| C=C(N)N.CNN | 77.5 ± 0.5 | 13.0 ± 0.5 |
| CN(N)/C=C/N.N | 79.1 ± 0.5 | 16.4 ± 0.5 |


Reactions of CC(=C=O)PO.O=C1OCN=C1F

| product | barrier (kcal/mol) | reaction energy (kcal/mol) |
|---|---|---|
| C[C@@H](PO)C(=O)[C@H]1N=C(F)C(=O)O1 | 68.4 ± 0.9 | -21.0 ± 0.9 |


Reactions of C=NN(C)C(O)N=O

| product | barrier (kcal/mol) | reaction energy (kcal/mol) |
|---|---|---|
| C=NN(C)C=O.N=O | 38.0 ± 2.1 | 4.1 ± 0.6 |
| C=NNC.O=CN=O | 47.9 ± 0.6 | 21.0 ± 0.6 |
| C=NN=C.O/C=N\O | 52.4 ± 0.6 | -3.5 ± 0.6 |
| CN1NCON=C1O | 52.6 ± 0.6 | -24.9 ± 0.6 |
| C=N.C=NC(O)N=O | 72.3 ± 0.6 | 5.4 ± 0.6 |


Reactions of CNCSN=O.O=NC=C1CC1

| product | barrier (kcal/mol) | reaction energy (kcal/mol) |
|---|---|---|
| CNCSO/N=C/C1(N=O)CC1 | 41.2 ± 2.2 | -24.2 ± 0.9 |